Calculated reaction energies (electronic energies, gas phase; reactants and products apart; machine-learned potential, ±2 kJ/mol)

{"reactant": "C#N.CC#CCC(=O)OC", "reactions_kj_mol": [{"product": "C=C=C(C=N)CC(=O)OC", "reaction_energy": -53, "type": "addition"}, {"product": "CC#C/C=C(\\OC)OC=N", "reaction_energy": 70, "type": "addition"}, {"product": "CC#CCC(=O)OCC=N", "reaction_energy": -34, "type": "addition"}]}
{"reactant": "CCC(=O)OC.F", "reactions_kj_mol": [{"product": "CCC(O)(F)OC", "reaction_energy": 9, "type": "addition"}, {"product": "CCC(=O)F.CO", "reaction_energy": 40}, {"product": "CCC(=O)O.CF", "reaction_energy": 14}, {"product": "CC.COC(=O)F", "reaction_energy": 22}]}